Calculated reactions (electronic energies, gas phase; relative to separate molecules; machine-learned potential, ±2 kJ/mol)

CP(C)C=[C:1]=[O:2].O[NH2:3] → CP(C)/C=[C:1](/[OH:2])[NH:3]O (addition): broken N3–H4; formed C1–N3, O2–H4; barrier 89 kJ/mol; ΔE = -63 kJ/mol

CP(C)[CH:1]=[C:2]=O.N[OH:3] → CP(C)[CH2:1][C:2](=O)[O:3]N (addition): broken O3–H4; formed C1–H4, C2–O3; barrier 169 kJ/mol; ΔE = -148 kJ/mol